Easiest reactions found, calculated (gas phase, no zero-point energy; reactants and products apart; closed-shell steps only)

COC1=C[C@H](F)C[C@H]1N
- COC1=C(N)CC=C1.F: activation energy 50.9 ± 0.7 kcal/mol, reaction energy 13.7 ± 0.6 kcal/mol
- COC1=CC=CC1N.F: activation energy 55.0 ± 0.6 kcal/mol, reaction energy 15.8 ± 0.6 kcal/mol
- COC1=CC(F)C=C1.N: activation energy 67.7 ± 0.6 kcal/mol, reaction energy 24.1 ± 0.6 kcal/mol
- CO[C@]12C[C@H](F)C[C@H]1N2: activation energy 75.2 ± 0.6 kcal/mol, reaction energy 14.7 ± 0.6 kcal/mol
- COC1=CCC(F)=C1.N: activation energy 81.8 ± 2.1 kcal/mol, reaction energy 16.7 ± 0.6 kcal/mol
- CO/C(C=N)=C/C(C)F: activation energy 105.7 ± 0.7 kcal/mol, reaction energy 15.4 ± 0.6 kcal/mol

* * *

BCOBN.CN(C)C(O)F
- CNC.NBO[C@H]1[BH2-][OH+][C@@H]1F: activation energy 75.1 ± 0.8 kcal/mol, reaction energy 4.6 ± 0.8 kcal/mol

* * *

C=C(C)/C(CO)=N/CS
- C=C(C)/C(CO)=[NH+]/C[S-]: activation energy 33.0 ± 0.6 kcal/mol, reaction energy 17.3 ± 0.6 kcal/mol
- C=C(C)C(CO)/N=C\S: activation energy 66.6 ± 2.1 kcal/mol, reaction energy -2.6 ± 0.6 kcal/mol

* * *

C=CC[C@H](C)C[C@@H](N)O
- C=CCC(C)CC=O.N: activation energy 43.8 ± 0.6 kcal/mol, reaction energy 9.7 ± 0.6 kcal/mol
- C=CCC(C)/C=C\N.O: activation energy 59.6 ± 0.6 kcal/mol, reaction energy 14.8 ± 0.6 kcal/mol
- C/C=C/C(N)O.C=CC: activation energy 60.2 ± 0.7 kcal/mol, reaction energy 22.5 ± 0.6 kcal/mol
- C/C=C\C(N)O.C=CC: activation energy 62.3 ± 0.7 kcal/mol, reaction energy 24.3 ± 0.6 kcal/mol
- C[C@H]1CCCN[C@@H](O)C1: activation energy 63.1 ± 0.7 kcal/mol, reaction energy -10.8 ± 0.6 kcal/mol
- C[C@H]1CCCO[C@H](N)C1: activation energy 64.4 ± 0.6 kcal/mol, reaction energy -9.4 ± 0.6 kcal/mol
- C[C@H]1C[C@@H](C)[C@@H]1[C@@H](N)O: activation energy 96.5 ± 0.6 kcal/mol, reaction energy -0.9 ± 0.6 kcal/mol

* * *

C=C(C)C(=O)Br.N#CC=O
- CC1=C(Br)OC(C=O)=NC1: activation energy 28.9 ± 0.7 kcal/mol, reaction energy -9.6 ± 0.7 kcal/mol
- CC(CN=C=C=O)C(=O)Br: activation energy 38.6 ± 0.7 kcal/mol, reaction energy 16.7 ± 0.7 kcal/mol
- C/C(CC#N)=C(\Br)OC=O: activation energy 44.6 ± 0.8 kcal/mol, reaction energy -19.3 ± 0.7 kcal/mol
- C=C(C)C(O)(Br)N=C=C=O: activation energy 46.2 ± 0.7 kcal/mol, reaction energy 33.0 ± 0.7 kcal/mol

* * *

C=C=C=NC1(CC)BC1
- C=CC#N.CCC1=CB1: activation energy 21.5 ± 0.7 kcal/mol, reaction energy -37.2 ± 0.6 kcal/mol
- B/C=C(/CC)N=C=C=C: activation energy 35.1 ± 0.6 kcal/mol, reaction energy -17.7 ± 0.6 kcal/mol

* * *

CN[C@H]1COCB(C)[C@@]1(C)N
- CNC1COC[BH-](C)CC1=[NH2+]: activation energy 38.0 ± 0.8 kcal/mol, reaction energy 16.4 ± 0.8 kcal/mol

* * *

NN(CO)CSC(O)N=O
- NN(CO)CSN(O)C=O: activation energy 23.5 ± 0.7 kcal/mol, reaction energy -14.2 ± 0.7 kcal/mol
- NN(C=S)CO.O/C=N/O: activation energy 33.8 ± 0.7 kcal/mol, reaction energy -13.2 ± 0.7 kcal/mol
- NN(CO)CS/C(O)=N\O: activation energy 66.7 ± 0.7 kcal/mol, reaction energy -14.8 ± 0.7 kcal/mol